Calculated reactions, lowest barriers found (gas phase, no zero-point energy; reactants and products apart; closed-shell steps only)

C=CC(N)C=S

| product | reaction energy (kJ/mol) | barrier (kJ/mol) |
|---|---|---|
| C=CC1(N)CS1 | -30 ± 2 | 151 ± 2 |
| NC1(C=S)CC1 | -5 ± 2 | 201 ± 2 |
| C#C.N/C=C/S | 148 ± 2 | 241 ± 2 |
| C=CC([NH3+])[C-]=S | 265 ± 2 | 269 ± 2 |
| C=CC=N.C=S | 85 ± 2 | 282 ± 9 |
| C[C@H]1N[C@@H]1C=S | 22 ± 2 | 324 ± 2 |
| C=C.N=CC=S | 82 ± 2 | 443 ± 2 |

---

CC[C@]1(F)CC[C@H]1CO

| product | reaction energy (kJ/mol) | barrier (kJ/mol) |
|---|---|---|
| C/C=C1/CCC1CO.F | 85 ± 3 | 262 ± 3 |
| C=C.CC/C(F)=C/CO | 115 ± 3 | 306 ± 9 |
| C=C1CCC1(F)CC.O | 62 ± 3 | 312 ± 3 |
| C=O.CCC1(F)CCC1 | 90 ± 3 | 405 ± 3 |

---

CC1=C(C(N)O)C1

| product | reaction energy (kJ/mol) | barrier (kJ/mol) |
|---|---|---|
| CC1=C(C=O)C1.N | 37 ± 2 | 175 ± 2 |
| CC1=C(C=N)C1.O | 39 ± 2 | 212 ± 2 |
| CC1=CC1.NC=O | 8 ± 2 | 277 ± 2 |
| C[C@H]1C[C@]12O[C@@H]2N | -18 ± 2 | 292 ± 2 |

---

C=C1CNNS1.CC1=C(Cl)PN1

| product | reaction energy (kJ/mol) | barrier (kJ/mol) |
|---|---|---|
| CC1(C2(Cl)[PH]3=NC32C)CNNS1 | -124 ± 4 | 126 ± 4 |
| CC1=C(Cl)P(C2(C)CNNS2)N1 | -104 ± 4 | 149 ± 4 |

---

NC(=O)C1CS1.SC=C=C=CS

| product | reaction energy (kJ/mol) | barrier (kJ/mol) |
|---|---|---|
| N[C@](O)(C(=C=CS)C=S)[C@H]1CS1 | -36 ± 4 | 88 ± 4 |
| O=C(N[C@H](S)C#CCS)[C@@H]1CS1 | -91 ± 4 | 219 ± 4 |
| N[C@H](OC(=C=CS)C=S)[C@@H]1CS1 | 21 ± 4 | 220 ± 4 |
| N[C@]1([C@H]2CS2)O[C@@H](S)C#C[C@H]1S | 139 ± 4 | 232 ± 4 |

---

C[SiH2]CC1=C(C)NCC1

| product | reaction energy (kJ/mol) | barrier (kJ/mol) |
|---|---|---|
| C[SiH2]CC1(C(C)=N)CC1 | 62 ± 3 | 301 ± 9 |
| C=[NH+][C-](C)C(=C)C[SiH2]C | 163 ± 3 | 306 ± 9 |
| C=[SiH2].CC1=C(C)NCC1 | 220 ± 3 | 397 ± 3 |